Lowest calculated barriers found (gas phase, no zero-point energy; products apart)

Start: C#CP(C)C([SiH3])=C=NOC

| product | barrier (kcal/mol) | reaction energy (kcal/mol) |
|---|---|---|
| C#CP(C)C([SiH3])C#N.C=O | 20.3 ± 0.8 | -42.6 ± 0.7 |

---

Start: C=C1CCCC(=O)O1

| product | barrier (kcal/mol) | reaction energy (kcal/mol) |
|---|---|---|
| O=C1CCCC(=O)C1 | 52.4 ± 0.4 | -6.6 ± 0.3 |
| CC(=O)CCC=C=O | 66.7 ± 0.3 | 15.9 ± 0.3 |
| C=C1CCC=C(O)O1 | 71.2 ± 0.3 | 18.4 ± 0.3 |
| C=C(O)CCC=C=O | 72.1 ± 0.3 | 28.1 ± 0.3 |
| C#CCCCC(=O)O | 76.4 ± 0.3 | 19.7 ± 0.3 |
| C=C=CCCC(=O)O | 81.2 ± 0.3 | 19.1 ± 0.3 |